Loss of formic acid: 9 computed examples (gas phase, electronic energies; closed-shell steps only; machine-learned potential)

(barrier; kJ/mol)
CC(=O)CCC(=O)C(=O)O | CC(=O)CC=C=O.O=CO | 372 ± 2
O=C(O)C(=O)CS | O=C1CS1.O=CO | 263 ± 2
O=C(O)C(=O)CCCl | O=C=CCCl.O=CO | 367 ± 2
COCC(=O)C(=O)O | COC=C=O.O=CO | 343 ± 1
CC(C)CC(=O)C(=O)O | CC(C)C=C=O.O=CO | 370 ± 2
O=C(O)C(=O)CCF | O=C=CCF.O=CO | 369 ± 2
O=C(O)C(=O)COC(F)(F)F | O=C=COC(F)(F)F.O=CO | 351 ± 3
NCC(=O)C(=O)O | NC=C=O.O=CO | 308 ± 9
CCC(=O)C(=O)O | CC=C=O.O=CO | 371 ± 1